Hydrogen shift, calculated (gas phase, electronic energies; closed-shell steps only; ±0.7 kcal/mol)

(barrier, reaction energy; kcal/mol)
C[C@H](C=O)[C@@H]1SCCC1=O>>CC(C=O)C1[SH+]CC=C1[O-]  63.1  57.0
C/C(=N\O)c1ccc(N)cc1>>C/C(=N\O)C1=CCC(=N)C=C1  81.8  26.1
O/N=C/Cc1ccc(F)cc1>>O/N=C/C=C1/C=CC(F)=CC1  95.2  25.4
O/N=C(/CBr)c1cccs1>>O=N/C(CBr)=C1/C=CCS1  79.9  24.9
Nc1ccc(C/C=N\O)cc1>>N=C1C=CC(C/C=N\O)=CC1  80.6  26.5
OC1=C[SiH2]NCC1>>OC1=C[SiH2][NH2+]C[CH-]1  61.6  41.8